[R]C=C with phenol (addition): computed barriers for 6 substituents R (electronic energies, gas phase; relative to separate molecules; lowest routes found; machine-learned potential)

R = vinyl: C=CC=C.Oc1ccccc1 → C=CCCC1C=CC=CC1=O

| R | barrier (kJ/mol) | reaction energy (kJ/mol) |
|---|---|---|
| silyl | 135 ± 3 | -27 ± 3 |
| H | 143 ± 2 | -34 ± 2 |
| chloromethyl | 144 ± 3 | -31 ± 3 |
| methylthio | 152 ± 3 | -15 ± 3 |
| vinyl | 160 ± 2 | -8 ± 2 |
| 2-thienyl | 162 ± 4 | -13 ± 4 |